Isomers by computed energy, kcal/mol (gas phase, electronic energies; best shapes found; machine-learned potential)

| isomer | energy |
|---|---|
| CNC(=O)CS | 0.0 |
| C/N=C(/O)CS | 15.3 ± 0.4 |
| COC(=N)CS | 17.1 ± 0.4 |
| CN/C(O)=C\S | 22.0 ± 0.4 |
| C[NH2+]/C([O-])=C\S | 36.6 ± 0.4 |

---

| isomer | energy |
|---|---|
| N=C([O-])COC(F)(F)F | 0.0 |
| N/C([O-])=C/OC(F)(F)F | 14.3 ± 0.6 |
| [NH-]/C(O)=C\OC(F)(F)F | 24.9 ± 0.6 |

---

| isomer | energy |
|---|---|
| N[C@@H]1[C@@H](N)CS[C@@H]1O | 0.0 |
| NC[C@@H]1O[C@H](N)CS1 | 7.9 ± 0.6 |
| N=CCSC(O)CN | 15.6 ± 0.6 |
| N=CCS[C-](O)C[NH3+] | 77.5 ± 0.6 |

---

| isomer | energy |
|---|---|
| O=c1cc(-c2ccncc2)[nH]c(=O)[nH]1 | 0.0 |
| N=C(O)/C=C(\N=C=O)c1ccncc1 | 37.5 ± 1.0 |
| O=C1C=C(c2ccncc2)N=C([O-])[NH2+]1 | 43.5 ± 1.0 |

---

| isomer | energy |
|---|---|
| C=CC1(F)COC1=C | 0.0 |
| C#CC(F)(C=C)CO | 9.7 ± 0.6 |
| C#C[C@@]1(F)CO[C@@H]1C | 15.2 ± 0.6 |

---

| isomer | energy |
|---|---|
| CCO/C=C1\CCN=C(C)C1 | 0.0 |
| C=C1CCN=C(C)C1OCC | 2.4 ± 0.8 |
| C=N[C@@]1(C)CC(=C)[C@H]1OCC | 31.8 ± 0.8 |